Calculated reaction energies (gas phase, electronic energies; products apart; closed-shell steps only; from a machine-learned potential, ±0.7 kcal/mol)

**C#CCCOCOCB(O)O**

| product | reaction energy (kcal/mol) | kind |
|---|---|---|
| C#CCCOCB(O)O.C=O | 15.8 | loss of formaldehyde |
| C=C1CC1OCOCB(O)O | 8.1 |  |
| C=C=CCOCB(O)O.C=O | 16.2 | loss of formaldehyde |
| C#CCCOC=O.CB(O)O | -11.7 |  |

---

**FCOCOCc1ccc(Cl)cc1**

| product | reaction energy (kcal/mol) | kind |
|---|---|---|
| C=C1C=CC(Cl)=CC1.O=COCF | 23.1 |  |
| OCc1ccc(Cl)cc1.[CH]OCF | 72.8 |  |
| COCF.O=Cc1ccc(Cl)cc1 | 7.4 |  |
| FCO[C@H]1OCC2=CCC(Cl)=C[C@@H]21 | 14.2 |  |

---

**CSCOCOCC(N)=O**

| product | reaction energy (kcal/mol) | kind |
|---|---|---|
| CSCOCOCC(=N)O | 17.1 | [1,3] hydrogen shift |
| C=C(N)O.CSCOC=O | 14.7 |  |
| C=O.CC(N)=O.CSC=O | 13.2 |  |
| CSCC(OCO)C(N)=O | -9.3 |  |
| COCOCSC.N=C=O | 18.2 | loss of isocyanic acid |
| CCSOCOCC(N)=O | 8.7 |  |

---

**CCOCOCS(C)=O**

| product | reaction energy (kcal/mol) | kind |
|---|---|---|
| CCOCO[CH-][S+](C)O | 29.3 | [1,3] hydrogen shift |
| [CH2-][S+](O)COCOCC | 28.1 | [1,3] hydrogen shift |
| C=C.CS(=O)COCO | 12.8 | loss of ethylene |
| C=O.C=O.CCOSC | 27.5 |  |
| CCOCOS(=O)CC | -12.8 |  |
| CCOC=O.[CH2-][S+](C)O | 12.1 |  |